Calculated reactions, lowest barriers found (gas phase, electronic energies; reactants and products apart; closed-shell steps only; machine-learned potential)

reactant: CC1=C(F)C(C)CNN1
product: CC(=N)[C@H](F)[C@@H](C)C=N
barrier: 56.7 ± 0.7 kcal/mol
reaction energy: -16.6 ± 0.6 kcal/mol

reactant: CC1=C(F)C(C)CNN1
product: C=C1[NH2+]NCC(C)[C-]1F
barrier: 79.1 ± 0.7 kcal/mol
reaction energy: 62.7 ± 0.7 kcal/mol

reactant: CC1=C(F)C(C)CNN1
product: C.CC1=NNCC=C1F
barrier: 82.5 ± 0.6 kcal/mol
reaction energy: 7.8 ± 0.6 kcal/mol

reactant: C/N=C(\F)CP(C)C
product: C=C(F)NC.C=PC
barrier: 47.7 ± 0.6 kcal/mol
reaction energy: 39.7 ± 0.6 kcal/mol

reactant: C/N=C(\F)CP(C)C
product: CN=C1CP(C)C1.F
barrier: 66.4 ± 0.6 kcal/mol
reaction energy: 18.0 ± 0.6 kcal/mol

reactant: C/N=C(\F)CP(C)C
product: CF.CP(C)CC#N
barrier: 89.2 ± 0.6 kcal/mol
reaction energy: 8.9 ± 0.6 kcal/mol

reactant: CCOCC(=O)C(C)=S
product: C=C1SC1(O)COCC
barrier: 48.5 ± 0.7 kcal/mol
reaction energy: 16.0 ± 0.7 kcal/mol

reactant: CCOCC(=O)C(C)=S
product: C/C(S)=C1\COC(C)O1
barrier: 62.2 ± 2.1 kcal/mol
reaction energy: -8.0 ± 0.6 kcal/mol

reactant: CCOCC(=O)C(C)=S
product: C=C.CC(=S)C(=O)CO
barrier: 71.3 ± 0.6 kcal/mol
reaction energy: 15.3 ± 0.6 kcal/mol

reactant: CCOCC(=O)C(C)=S
product: CCO/C=C(/O)C(C)=S
barrier: 72.0 ± 0.6 kcal/mol
reaction energy: -0.4 ± 0.6 kcal/mol

reactant: CCOCC(=O)C(C)=S
product: CC1=C(O)COCCS1
barrier: 85.8 ± 0.7 kcal/mol
reaction energy: -5.3 ± 0.6 kcal/mol

reactant: C/N=C(/Cc1ccc(C#N)cc1)B(O)O
product: C/N=C1/C[C@H]2C=CC(C#N)=C[C@@H]2OB1O
barrier: 89.9 ± 1.1 kcal/mol
reaction energy: 27.9 ± 1.1 kcal/mol

reactant: C=CC(=O)PF.C=CC(O)(Cl)Cl
product: C=CC(Cl)(Cl)OC/C=C(\O)PF
barrier: 22.4 ± 0.9 kcal/mol
reaction energy: -8.3 ± 0.8 kcal/mol

reactant: CNC(N)C(=O)[SiH2]O
product: C[NH+]([SiH2][O-])C(N)C=O
barrier: 42.3 ± 0.6 kcal/mol
reaction energy: 3.2 ± 0.6 kcal/mol

reactant: CNC(N)C(=O)[SiH2]O
product: CN[SiH2]O.[C-]#[O+].[CH]N
barrier: 45.8 ± 0.6 kcal/mol
reaction energy: 41.5 ± 0.6 kcal/mol

reactant: CNC(N)C(=O)[SiH2]O
product: C/N=C/C(=O)[SiH2]O.N
barrier: 54.0 ± 0.6 kcal/mol
reaction energy: 11.4 ± 0.6 kcal/mol

reactant: CNC(N)C(=O)[SiH2]O
product: C/N=C\N.O[SiH3].[C-]#[O+]
barrier: 65.6 ± 0.6 kcal/mol
reaction energy: 19.7 ± 0.6 kcal/mol

reactant: CNC(N)C(=O)[SiH2]O
product: CN/C(N)=C(\O)[SiH2]O
barrier: 76.3 ± 0.6 kcal/mol
reaction energy: 0.9 ± 0.6 kcal/mol